Substituent effects on [R]CC(=O)SC with formaldehyde oxide ([3+2] cycloaddition), calculated (gas phase, no zero-point energy; relative to separate molecules; lowest routes found; from a machine-learned potential, ±3 kJ/mol)

R = chloromethyl: C=[O+][O-].CSC(=O)CCCl → CSC1(CCCl)OCOO1

barrier, kJ/mol
C=[O+][O-].CSC(=O)CCCl → CSC1(CCCl)OCOO1: -5
C=[O+][O-].CSC(C)=O → CSC1(C)OCOO1: -3
C=[O+][O-].CSC(=O)CC(=O)O → CSC1(CC(=O)O)OCOO1: 0
C=[O+][O-].CSC(=O)CC1CO1 → CS[C@]1(C[C@H]2CO2)OCOO1: 2
C=[O+][O-].CSC(=O)C[Si](C)(C)C → CSC1(C[Si](C)(C)C)OCOO1: 3